Calculated barriers (gas phase, electronic energies; closed-shell steps only)

CCCCC(N=[CH2:1])=[S:2]>>CCCCC1=N[CH2:1][S:2]1
formed C1–S2
barrier 90 ± 2 kJ/mol

CC[CH2:4][CH2:3][C:2](=S)N=[CH2:1]>>CC[CH:4]=[CH2:3].S=[C:2]=N[CH3:1]
broken C2–C3, C4–H5; formed C1–H5
barrier 203 ± 2 kJ/mol

CCC[CH2:3]C(N=[CH2:1])=[S:2]>>CCC[CH:3]1/C(=N\[CH3:1])[S:2]1
broken C3–H4; formed C1–H4, S2–C3
barrier 244 ± 2 kJ/mol

CCCC[C:3](=S)[N:2]=[CH2:1]>>CCCC[CH:3]=S.[CH:1]#[N:2]
broken C1–H4, N2–C3; formed C3–H4
barrier 341 ± 2 kJ/mol

CC(=O)/[C:1](C)=C(/C)[S:2][CH2:3][SH:4]>>CC(=O)[CH:1](C)C(C)=[S:2].[CH2:3]=[S:4]
broken S2–C3, S4–H5; formed C1–H5
barrier 129 ± 3 kJ/mol

CC(=O)/C(C)=C(/C)[S:1][CH2:2][SH:3]>>CC(=O)/C(C)=C(/C)[SH:1].[CH2:2]=[S:3]
broken S1–C2, S3–H4; formed S1–H4
barrier 194 ± 3 kJ/mol

C[O:1][CH:2](C(=N)Cl)[SH:3]>>C[OH:1].N=C(Cl)[CH:2]=[S:3]
broken O1–C2, S3–H4; formed O1–H4
barrier 175 ± 2 kJ/mol

COC(S)[C:1](=[NH:2])[Cl:3]>>COC(S)[C:1]#[N:2].[ClH:3]
broken C1–Cl3, N2–H4; formed Cl3–H4
barrier 191 ± 2 kJ/mol

COC([SH:1])[C:2](Cl)=[NH:3]>>CO[C@H]1[S:1][C@@:2]1(Cl)[NH2:3]
broken S1–H4; formed S1–C2, N3–H4
barrier 233 ± 2 kJ/mol

N=C(Cl)[CH:3]([O:2][CH3:1])[SH:4]>>N=C(Cl)[CH:3]=[O:2].[CH3:1][SH:4]
broken C1–O2, C3–S4; formed C1–S4
barrier 311 ± 2 kJ/mol

O=[C:1]=[C:2](F)O[BH:3]C1CO1>>O=[CH:1][C@@:2]1(F)O[B:3]1[C@H]1CO1
broken B3–H4; formed C1–H4, C2–B3
barrier 116 ± 3 kJ/mol

O=C=C(F)O[BH:1][CH:2]1[CH2:3][O:4]1>>O=C=C(F)O[BH:1][O:4][CH:2]=[CH2:3]
broken B1–C2, C3–O4; formed B1–O4
barrier 148 ± 3 kJ/mol

O=[C:1]=[C:2](F)OBC1O[CH2:3]1>>O=[C:1]1[C@H:2](F)OB[C@@H]2O[C@@H:3]21
broken C3–H4; formed C1–C3, C2–H4
barrier 207 ± 3 kJ/mol

O=[C:1]=[C:2](F)OBC1O[CH2:3]1>>O=[CH:1][C@:2]1(F)OB[C@@H]2O[C@@H:3]21
broken C3–H4; formed C1–H4, C2–C3
barrier 311 ± 9 kJ/mol

O=C1NCS[CH:3]=[C:2]1[F:1]>>O=C1NCS[C:3]#[C:2]1.[FH:1]
broken F1–C2, C3–H4; formed F1–H4
barrier 360 ± 2 kJ/mol

CNOC(Br)O[C:2](C[SH:3])=[CH2:1]>>CNO[C@H](Br)O[C@:2]1([CH3:1])C[S:3]1
broken S3–H4; formed C1–H4, C2–S3
barrier 188 ± 3 kJ/mol

C=C(CS)OC(Br)[O:1][NH:2][CH3:3]>>C=C(CS)OC(Br)[OH:1].[NH:2]=[CH2:3]
broken O1–N2, C3–H4; formed O1–H4
barrier 237 ± 3 kJ/mol

CNOC(Br)[O:3][C:2](CS)=[CH2:1]>>CNOC(Br)[OH:3].SC[C:2]#[CH:1]
broken C1–H4, C2–O3; formed O3–H4
barrier 318 ± 3 kJ/mol